Loss of nitrogen: 4 computed examples (gas phase, electronic energies; products apart; from a machine-learned potential)

(barrier, reaction energy; eV)
- C/C=C(N=N)\C(F)=C(\C)F → CC=C=C(F)C(C)F.N#N: 0.98 ± 0.03, -1.75 ± 0.03
- CN(C=O)C(=O)C(=O)N=N → C[n+]1coc(O)c1[O-].N#N: 0.99 ± 0.03, -0.96 ± 0.03
- N=Nc1nc(=N)o[nH]1 → N#N.N=c1[nH][c-][nH+]o1: 1.23 ± 0.02, -1.55 ± 0.02
- CC1CN=NS1 → CC1CS1.N#N: 1.36 ± 0.09, -1.55 ± 0.02